Calculated relative energies of isomers, kJ/mol (gas phase, no zero-point energy; best shapes found; machine-learned potential)

| isomer | energy |
|---|---|
| C=CC(=C)CN=C | 0 |
| C=C=C1CCNC1 | 5 ± 2 |
| C=[C-]C1=CC[NH2+]C1 | 255 ± 2 |

| isomer | energy |
|---|---|
| CC1=C(Br)C=C(CBr)C1 | 0 |
| C=C1C=C(Br)C(C)(Br)C1 | 5 ± 3 |
| C[C@]1(Br)C(Br)=C[C@H]2C[C@H]21 | 50 ± 3 |
| CC1=C[C@]2(Br)C[C@]2(Br)C1 | 60 ± 3 |

| isomer | energy |
|---|---|
| CNC1=C(F)COC1=S | 0 |
| CNc1c(F)coc1S | 42 ± 3 |
| C=C(F)/C(=[NH+]/C)C(=O)[S-] | 48 ± 3 |
| FC1=C2NCSC2OC1 | 60 ± 3 |
| C=C(F)/C(=[NH+]\C)C(=O)[S-] | 60 ± 3 |
| CNC1=C([S-])[O+]=CC1F | 195 ± 9 |
| CN=C=C(F)CO[C]S | 328 ± 3 |

| isomer | energy |
|---|---|
| N[C@]1(O)C(=O)SCC[C@H]1Cl | 0 |
| N[C@]12O[C@@]1(O)SCC[C@H]2Cl | 92 ± 3 |
| C=C[C@@H](Cl)[C@@](N)(O)C(O)=S | 94 ± 3 |
| N[C@](O)(C=O)[C@H](Cl)CC=S | 119 ± 3 |
| N/C(O)=C(/O)SC/C=C/Cl | 149 ± 3 |

| isomer | energy |
|---|---|
| C=C(CC(C)F)C(C)=O | 0 |
| CC1=C(CC(C)F)CO1 | 108 ± 3 |
| C=C=C(CO)CC(C)F | 126 ± 3 |

| isomer | energy |
|---|---|
| C/N=C1/CC(C)N(S)C1 | 0 |
| C=CC/C(CNS)=N/C | 81 ± 3 |
| CN=C=CC(C)N(C)S | 115 ± 3 |
| C/[NH+]=C1/CC(C)N([S-])C1 | 121 ± 3 |